C=CCC(=O)SC with 6 partners: lowest computed barriers found (electronic energies, gas phase; relative to separate molecules; machine-learned potential, ±3 kJ/mol)

| partner | products | barrier (kJ/mol) | reaction energy (kJ/mol) |
|---|---|---|---|
| hydrogen bromide | C=CCC(O)(Br)SC | 76 | 3 |
| hydrogen chloride | C=CCC(O)(Cl)SC | 98 | 11 |
| dimethylamine | CSC(=O)CC(C)N(C)C | 213 | -93 |
| pyrrole | C=C/C=C(\OC1CC=CN1)SC | 175 | 80 |
| formonitrile oxide | CSC(=O)CC1CC=NO1 | 53 | -200 |
| phenol | CSC(=O)C[C@@H]1C[C@H]2C=C[C@@H]1C(O)=C2 | 143 | -1 |